Calculated reactions, lowest barriers found (gas phase, electronic energies; ±2 kJ/mol)

Start: CC(=O)[Si]1(C)CNO1
  C=[NH+][Si](C)([O-])C(C)=O   barrier 84 kJ/mol, energy change -184 kJ/mol